Computed reactant, transition state and product (gas phase, no zero-point energy; ±0.5 kcal/mol)

CC1=CSC(C)O1 → C/C=[S+]\C=C(\C)[O-] (ring opening)

Start (Å)
C 1.1 -1.0 -1.8
C 0.1 -0.7 -0.7
C -1.2 -0.7 -0.8
S -1.9 -0.4 0.8
C -0.3 0.1 1.4
C -0.1 1.6 1.4
O 0.7 -0.5 0.5
H 0.6 -1.2 -2.7
H 1.7 -1.9 -1.5
H 1.8 -0.2 -1.9
H -1.8 -0.9 -1.7
H -0.2 -0.3 2.4
H 0.9 1.9 1.7
H -0.9 2.1 2.1
H -0.3 2.0 0.4

Saddle point (Å), 35.1 kcal/mol above the start
C 1.1 -1.1 -1.9
C 0.4 -0.6 -0.7
C -1.0 -0.5 -0.7
S -1.8 -0.7 0.8
C -0.7 0.2 1.7
C -0.2 1.6 1.4
O 1.0 -0.4 0.4
H 0.5 -1.1 -2.7
H 1.6 -2.0 -1.7
H 1.9 -0.3 -2.1
H -1.6 -0.7 -1.6
H -0.6 -0.1 2.7
H 0.9 1.7 1.6
H -0.7 2.3 2.1
H -0.4 1.8 0.4

Product (Å), 26.8 kcal/mol from the start
C 1.1 -0.8 -2.1
C 0.6 -0.7 -0.7
C -0.8 -0.8 -0.6
S -1.7 -0.8 0.9
C -1.1 0.3 1.9
C -0.2 1.5 1.5
O 1.3 -0.5 0.2
H 0.4 -0.8 -2.9
H 1.7 -1.7 -2.2
H 1.9 0.0 -2.3
H -1.4 -1.3 -1.4
H -1.5 0.3 2.9
H 0.8 1.1 1.6
H -0.4 2.3 2.2
H -0.4 1.8 0.5

Changing bonds at start, saddle and product (Å; atoms numbered as listed): C5–O7 1.43, 2.20, 3.07


C=C(CC)C(Cl)=C=O → CCC1=C(Cl)C(=O)C1 (ring closure (ring of 4))

Start (Å)
C -0.2 0.4 -1.9
C -0.4 0.2 -0.6
C -0.4 -1.2 0.1
C 0.8 -1.3 1.1
C -0.5 1.4 0.3
Cl -1.6 1.3 1.7
C 0.2 2.5 0.2
O 0.8 3.4 0.0
H -0.0 -0.5 -2.5
H -0.3 1.4 -2.3
H -0.3 -1.9 -0.7
H -1.3 -1.3 0.6
H 0.7 -0.6 1.9
H 0.8 -2.3 1.5
H 1.8 -1.2 0.6

Saddle point (Å), 21.3 kcal/mol above the start
C -0.1 0.7 -1.7
C -0.4 0.2 -0.4
C -0.4 -1.2 0.1
C 0.7 -1.5 1.1
C -0.5 1.3 0.4
Cl -1.4 1.6 1.8
C 0.2 2.3 -0.3
O 1.0 3.2 -0.3
H 0.6 0.1 -2.3
H -0.7 1.4 -2.2
H -0.3 -1.9 -0.8
H -1.4 -1.4 0.5
H 0.6 -0.8 2.0
H 0.7 -2.5 1.4
H 1.7 -1.3 0.7

Product (Å), -9.7 kcal/mol from the start
C 0.5 1.0 -1.1
C -0.4 0.3 -0.0
C -0.6 -1.1 0.3
C 0.7 -1.9 0.5
C -0.8 1.5 0.5
Cl -1.8 1.9 1.8
C 0.0 2.3 -0.5
O 0.2 3.5 -0.6
H 1.6 0.8 -1.0
H 0.2 0.8 -2.1
H -1.1 -1.6 -0.6
H -1.3 -1.2 1.1
H 1.2 -1.4 1.4
H 0.4 -2.9 0.8
H 1.3 -1.8 -0.3

Bond lengths, start to saddle to product (Å; atoms in order): C1–C7 2.95, 2.13, 1.55